[1,4] hydrogen shift, calculated (gas phase, no zero-point energy; closed-shell steps only)

reaction energy, barrier in kcal/mol
C=C1CNC=CS1>>CC1=[S+][C-]=CNC1  52 ± 1  92 ± 1
CC1=C([O-])C(=[NH2+])CC1>>CC1=C(O)C(=N)CC1  -15 ± 1  6 ± 1
BOC=C>>B=[O+][CH-]C  65 ± 2  71 ± 1
[NH2+]=C=C1C/C1=C\[S-]>>N[C]C1=CC/1=C\S  9 ± 1  47 ± 1
[NH2+]=C=C1C/C1=C\[S-]>>N=C=C1CC1C=S  -33 ± 1  49 ± 1
C#CSCCC>>C=[C-]/[S+]=C\CC  34 ± 1  70 ± 1
CC1=C([O-])C(=[NH2+])CC1>>C=C1CCC(N)=C1O  -5 ± 1  38 ± 1
C/C(O)=C/C=C\N>>C/C([O-])=C/CC=[NH2+]  33 ± 1  39 ± 1
CPN(SS)C1=CC1>>C/P=[N+](\SS)[C-]1CC1  13 ± 2  45 ± 1
CC(C)/C(=C/O)NN>>CC(C)/C(CO)=[NH+]/[NH-]  12 ± 1  49 ± 1